Calculated reactions, lowest barriers found (gas phase, no zero-point energy; reactants and products apart; ±0.7 kcal/mol)

Start: C=C1NCO/C(=C/C)C1S
1. C=C1NCO[C@]2(CC)S[C@H]12; energy change -5.7 kcal/mol; Ea = 40.2 kcal/mol
2. C=CC1=CC(=C)NCO1.S; energy change 10.4 kcal/mol; Ea = 46.3 kcal/mol
3. C=NC(=C)C(S)C(=O)CC; energy change -1.9 kcal/mol; Ea = 49.6 kcal/mol
4. C=NC(=C)C(S)/C(O)=C\C; energy change 9.1 kcal/mol; Ea = 55.9 kcal/mol
5. C/C=C1/OCN=C(C)C1S; energy change -6.1 kcal/mol; Ea = 62.8 kcal/mol
6. C=C(C=S)NCO/C=C/C; energy change 16.4 kcal/mol; Ea = 80.8 kcal/mol
Start: C=CCCCC.O/C=C(\Cl)CO
1. CCCC[C@H](C)[C@H](O)/C(Cl)=C\O; energy change -24.2 kcal/mol; Ea = 36.9 kcal/mol
2. CCCCCCOC/C(Cl)=C/O; energy change -14.5 kcal/mol; Ea = 56.6 kcal/mol
3. CCCC[C@H]1C[C@@](Cl)(CO)[C@@H]1O; energy change -23.3 kcal/mol; Ea = 73.0 kcal/mol